Computed reactions, easiest found (electronic energies, gas phase; reactants and products apart; from a machine-learned potential, ±0.2 kcal/mol)

Reactions of CO.O=CCO
- COC(O)CO: barrier 31.0 kcal/mol, ΔE = -16.1 kcal/mol
- OCC(O)CO: barrier 69.5 kcal/mol, ΔE = -18.3 kcal/mol
- COCC=O.O: barrier 76.3 kcal/mol, ΔE = -1.4 kcal/mol